Calculated start, saddle point and product (electronic energies, gas phase; from a machine-learned potential, ±0.6 kcal/mol)

C=CCSCS(C)(=O)=O → C=CC.CS(=O)(=O)C=S (loss of propene)

Reactant (Å):
C -0.5 -0.9 0.5
S -1.2 -0.6 -1.1
C 0.4 -0.6 -2.1
S -0.5 0.5 1.6
C -2.2 0.9 1.7
O -0.1 -0.0 2.9
O 0.2 1.6 1.0
C 1.4 0.3 -1.6
C 2.6 -0.1 -1.2
H 0.6 -1.2 0.5
H -1.0 -1.7 1.0
H -0.0 -0.2 -3.1
H 0.8 -1.6 -2.2
H -2.6 1.1 0.7
H -2.8 0.0 2.2
H -2.3 1.7 2.4
H 1.1 1.4 -1.5
H 2.9 -1.1 -1.3
H 3.4 0.6 -0.8

Transition state (Å), 38.1 kcal/mol above it:
C -0.5 -0.8 0.4
S -1.2 -0.6 -1.1
C 0.5 -0.6 -2.5
S -0.5 0.5 1.6
C -2.2 0.9 1.9
O 0.1 0.0 2.8
O 0.1 1.7 0.9
C 1.4 0.2 -1.8
C 2.0 -0.3 -0.7
H 1.0 -0.5 0.0
H -0.4 -1.8 0.9
H -0.0 -0.2 -3.4
H 0.7 -1.7 -2.6
H -2.6 1.2 1.0
H -2.6 0.0 2.3
H -2.2 1.7 2.6
H 1.3 1.3 -1.9
H 2.4 -1.4 -0.8
H 2.7 0.3 -0.1

Product (Å), at 22.8 kcal/mol:
C -0.3 -1.7 1.2
S -1.1 -2.2 -0.1
C -0.0 0.4 -2.4
S -0.6 -0.2 2.1
C -1.8 0.7 1.1
O -1.2 -0.5 3.3
O 0.6 0.5 2.0
C 0.9 0.8 -1.6
C 2.1 0.0 -1.1
H 2.1 -0.0 -0.0
H 0.5 -2.2 1.7
H -0.9 1.0 -2.7
H -0.0 -0.6 -2.7
H -1.4 0.9 0.1
H -2.7 0.1 1.1
H -2.0 1.6 1.7
H 0.9 1.9 -1.2
H 2.0 -1.0 -1.5
H 3.0 0.5 -1.4

Bond lengths, start to saddle to product (Å; atoms in order): C1-H10 1.09, 1.57, 3.22; S2-C3 1.82, 2.19, 3.63; C9-H10 2.90, 1.24, 1.09


NC[C@@H]1NC=C[C@H](S)N1 → NC[C@@H]1NC=C[C@H]([S-])[NH2+]1 ([1,3] hydrogen shift)

Reactant (Å):
N -0.1 -2.7 0.9
C -0.4 -1.3 1.4
C 0.2 -0.3 0.6
N 0.0 1.0 1.2
C 0.2 2.1 0.3
C 0.5 1.9 -1.0
C 0.4 0.6 -1.6
S -0.4 0.7 -3.2
N -0.3 -0.3 -0.7
H 0.8 -3.0 1.1
H -0.8 -3.4 1.2
H -0.1 -1.2 2.5
H -1.5 -1.2 1.4
H 1.3 -0.4 0.6
H -0.8 1.1 1.7
H 0.2 3.1 0.8
H 0.8 2.8 -1.6
H 1.4 0.2 -1.9
H -1.5 1.2 -2.8
H -0.3 -1.2 -1.1

Transition state (Å), 29.6 kcal/mol above it:
N -0.4 -2.6 0.8
C -0.7 -1.2 1.3
C 0.1 -0.2 0.6
N -0.1 1.1 1.1
C 0.4 2.1 0.3
C 0.9 1.9 -1.0
C 0.6 0.6 -1.7
S -0.6 0.8 -3.0
N -0.2 -0.3 -0.8
H 0.4 -2.9 1.3
H -1.1 -3.2 1.0
H -0.6 -1.1 2.4
H -1.8 -1.0 1.1
H 1.2 -0.4 0.7
H -1.0 1.3 1.4
H 0.5 3.1 0.7
H 1.3 2.7 -1.6
H 1.6 0.2 -2.1
H -1.1 0.1 -1.6
H -0.0 -1.3 -1.1

Product (Å), at 18.2 kcal/mol:
N -0.4 -2.6 0.7
C -0.6 -1.3 1.3
C 0.1 -0.2 0.6
N -0.1 1.1 1.1
C 0.4 2.2 0.2
C 0.8 1.9 -1.0
C 0.6 0.6 -1.8
S -0.3 0.8 -3.3
N -0.2 -0.2 -0.9
H 0.5 -2.9 1.1
H -1.1 -3.2 1.0
H -0.4 -1.2 2.4
H -1.7 -1.0 1.3
H 1.2 -0.4 0.6
H -1.0 1.3 1.5
H 0.4 3.1 0.7
H 1.1 2.8 -1.6
H 1.6 0.1 -1.9
H -1.2 0.1 -1.0
H -0.2 -1.2 -1.2

Bond lengths, start to saddle to product (Å; atoms in order): S8-H19 1.34, 1.69, 2.54; N9-H19 2.79, 1.29, 1.03


CCC/C(S)=C(\C)O → CCCC(S)C(C)=O

Reactant (Å):
C 1.1 -2.5 -1.0
C 1.1 -1.2 -0.2
C -0.4 -0.7 0.0
C -0.5 0.5 0.9
S -0.3 0.3 2.6
C -0.6 1.8 0.4
C -0.6 2.1 -1.0
O -0.6 2.8 1.2
H 0.6 -2.4 -2.0
H 0.7 -3.3 -0.5
H 2.2 -2.8 -1.2
H 1.6 -0.4 -0.8
H 1.6 -1.3 0.7
H -0.9 -0.6 -0.9
H -0.9 -1.5 0.6
H -1.5 -0.2 2.9
H -1.6 2.7 -1.2
H -0.6 1.3 -1.7
H 0.2 2.8 -1.2
H -0.6 2.5 2.1

Transition state (Å), 37.0 kcal/mol above it:
C 1.2 -2.4 -1.0
C 1.1 -1.1 -0.2
C -0.4 -0.8 0.1
C -0.5 0.4 1.0
S -0.1 0.2 2.8
C -0.6 1.7 0.5
C -0.9 2.1 -0.9
O -0.5 2.7 1.3
H 0.7 -2.3 -2.0
H 0.9 -3.2 -0.5
H 2.3 -2.6 -1.3
H 1.5 -0.3 -0.8
H 1.7 -1.2 0.7
H -1.0 -0.7 -0.8
H -0.8 -1.7 0.7
H -1.4 0.3 1.8
H -1.8 2.7 -1.0
H -0.9 1.2 -1.6
H -0.1 2.7 -1.2
H -0.3 2.3 2.2

Product (Å), at -4.8 kcal/mol:
C 1.5 -2.1 -1.0
C 1.1 -0.8 -0.2
C -0.4 -0.9 0.1
C -0.9 0.3 1.0
S -0.2 0.2 2.7
C -0.5 1.6 0.4
C -1.3 2.1 -0.8
O 0.5 2.3 0.8
H 0.9 -2.2 -1.9
H 1.4 -3.0 -0.3
H 2.5 -2.1 -1.3
H 1.3 0.0 -0.8
H 1.7 -0.7 0.7
H -1.0 -0.8 -0.8
H -0.6 -1.8 0.7
H -1.9 0.3 1.1
H -2.3 2.3 -0.4
H -1.4 1.3 -1.5
H -0.9 3.0 -1.2
H 0.8 1.0 2.5

Changing bonds at start, saddle and product (Å; atoms numbered as listed): S5-H16 1.34, 1.63, 2.36; O8-H20 0.97, 0.99, 2.20; C4-H16 2.37, 1.22, 1.09; S5-H20 2.33, 2.16, 1.34